Easiest computed reactions found for O=C/C=C/Cl, by partner (gas phase, electronic energies; reactants and products apart; closed-shell steps only; from a machine-learned potential, ±0.03 eV)

ozone: O=C[C@H]1OOO[C@@H]1Cl, barrier 0.23 eV, ΔE -2.18 eV
methylamine: CNC(Cl)/C=C\O, barrier 0.72 eV, ΔE -0.84 eV
1-methoxybutadiene: CO[C@H]1C=CC[C@H](Cl)[C@H]1C=O, barrier 0.74 eV, ΔE -1.70 eV
1,3-butadiene: O=C[C@H]1CC=CC[C@@H]1Cl, barrier 0.77 eV, ΔE -1.91 eV
ethanol: CCOC(Cl)/C=C\O, barrier 0.84 eV, ΔE -0.55 eV
methyl hydroperoxide: COO.OC=C=CCl, barrier 1.81 eV, ΔE 1.09 eV
trimethylphosphine: CP(C)CC(Cl)/C=C\O, barrier 2.13 eV, ΔE -0.64 eV